Isomers, calculated energies in kcal/mol (gas phase, no zero-point energy; best shapes found)

| isomer | energy |
|---|---|
| C[C+](C)F | 0.0 |
| CC[CH+]F | 18.2 ± 0.3 |
| C[CH+]CF | 23.4 ± 0.3 |

| isomer | energy |
|---|---|
| COC1(S)CN=CC1(F)F | 0.0 |
| C/N=C\C(F)(F)C(=S)OC | 8.6 ± 0.7 |
| C=N[C@@H]1C(F)(F)[C@@]1(S)OC | 36.8 ± 0.7 |
| CN[C]C(F)(F)C(=S)OC | 40.8 ± 0.7 |

| isomer | energy |
|---|---|
| C=NC(N)C(C)(C)C(O)O | 0.0 |
| CN1O[C@@H](O)C(C)(C)[C@@H]1N | 24.5 ± 0.7 |
| CN(O)C(N)C(C)(C)C=O | 32.2 ± 0.7 |

| isomer | energy |
|---|---|
| CC(C)[C+](F)F | 0.0 |
| C[C+](F)C(C)F | 2.7 ± 0.4 |
| C[C+](C)C(F)F | 7.2 ± 0.4 |
| CC(C)(F)[CH+]F | 18.6 ± 0.4 |

| isomer | energy |
|---|---|
| OCC/C=[NH+]/[B-](F)(F)F | 0.0 |
| F[B-](F)(F)[NH2+]C1CCO1 | 9.4 ± 0.6 |
| OCCC(F)NB(F)F | 15.8 ± 0.6 |

| isomer | energy |
|---|---|
| C#CC(=C=CBr)C=N | 0.0 |
| C=C=C(C#CBr)C=N | 0.9 ± 0.6 |
| C=CC1(C#CBr)C=N1 | 14.9 ± 0.6 |